Lowest calculated barriers found (gas phase, electronic energies; relative to separate molecules; products apart, ions in contact; closed-shell steps only; from a machine-learned potential)

Start: CC1(CN)CCOCS1

| product | barrier (kJ/mol) | reaction energy (kJ/mol) |
|---|---|---|
| C=C(CN)CCOCS | 291 ± 3 | 80 ± 3 |
| C/C(=C/N)CCOCS | 293 ± 3 | 63 ± 3 |
| CC(CN)CCOC=S | 307 ± 9 | 22 ± 3 |
| C=CC(C)(CN)SCO | 322 ± 3 | 42 ± 3 |
| C=O.CC1(CN)CCS1 | 326 ± 3 | 110 ± 3 |
| NCC1(S)CCOCC1 | 374 ± 3 | -8 ± 3 |
| C=N.CC1CCOCS1 | 455 ± 3 | 93 ± 3 |

* * *

Start: CC1(OP)CS1.O=CC1=C(Cl)C1

| product | barrier (kJ/mol) | reaction energy (kJ/mol) |
|---|---|---|
| C[C@]1(OP[C@@]2(Cl)C/C2=C/O)CS1 | 143 ± 4 | -159 ± 4 |
| C[C@]1(OP)S[C@@H]1[C@]1(Cl)C/C1=C/O | 229 ± 4 | -127 ± 4 |
| C[C@](S)(C[C@]1(Cl)C=C1C=O)OP | 234 ± 9 | -104 ± 4 |
| O/C=C1/C[C@]1(Cl)C[C@]1(OP)CS1 | 243 ± 4 | -128 ± 4 |

* * *

Start: C=NC1(Cl)NCNC=C1O

| product | barrier (kJ/mol) | reaction energy (kJ/mol) |
|---|---|---|
| C=NC1=NCNC=C1O.Cl | 57 ± 3 | 24 ± 3 |
| C/N=C(Cl)\C(O)=C/NC=N | 149 ± 3 | -3 ± 3 |
| O=C1[C@H]2CN[C@]1(Cl)NCN2 | 183 ± 9 | -49 ± 3 |
| CN1[C@@]2(Cl)NCN=C[C@@]12O | 199 ± 3 | 51 ± 3 |
| C=NC1=NC[NH2+]C=C1O.[Cl-] | 244 ± 3 | 129 ± 3 |

* * *

Start: CCN=N.Cn1cnc(C#N)n1

| product | barrier (kJ/mol) | reaction energy (kJ/mol) |
|---|---|---|
| C/C=N\NC1NC(C#N)=NN1C | 172 ± 4 | 30 ± 4 |
| C/C=N/NC1(C#N)N=CN(C)N1 | 223 ± 4 | 51 ± 4 |

* * *

Start: CC(=O)/C(=C\O)CCl

| product | barrier (kJ/mol) | reaction energy (kJ/mol) |
|---|---|---|
| C/C(O)=C(/C=O)CCl | 31 ± 2 | 4 ± 2 |
| C=C(C=O)C(C)=O.Cl | 242 ± 2 | 86 ± 2 |
| C.O=C=C(C=O)CCl | 273 ± 2 | 106 ± 2 |
| CC(=O)C(C=O)CCl | 281 ± 2 | 26 ± 2 |
| C=C(O)/C(=C\O)CCl | 294 ± 2 | 71 ± 2 |
| C/C(O)=C1\[C@H](O)[C@H]1Cl | 296 ± 9 | 177 ± 2 |

* * *

Start: C=C(C#COC)C(=C)CN

| product | barrier (kJ/mol) | reaction energy (kJ/mol) |
|---|---|---|
| C=C1[C-]=C(OC)[NH2+]CC1=C | 127 ± 3 | 95 ± 3 |
| C=C(CN)C(=C)C(C)=C=O | 216 ± 9 | -169 ± 3 |
| C=C(CN)C(C)=C=C1CO1 | 312 ± 3 | 12 ± 3 |

* * *

Start: C=C(C)N(COC)CSC

| product | barrier (kJ/mol) | reaction energy (kJ/mol) |
|---|---|---|
| C=C(C)N(C)COC.C=S | 251 ± 3 | 106 ± 3 |
| COCC/C(C)=N/CSC | 340 ± 9 | -25 ± 3 |
| C=O.CC/C(C)=N\CSC | 357 ± 3 | 13 ± 3 |
| COCN1CSCCC1C | 444 ± 3 | -68 ± 3 |

* * *

Start: F[C@H]1C[C@@H](CCl)C(CBr)=N1

| product | barrier (kJ/mol) | reaction energy (kJ/mol) |
|---|---|---|
| ClCC1C=CN=C1CBr.F | 258 ± 3 | 64 ± 3 |
| Br.C=C1N=C(F)CC1CCl | 266 ± 3 | 64 ± 3 |
| C=C1CC(F)N=C1CBr.Cl | 268 ± 3 | 71 ± 3 |
| F[C@H]1C[C@@H](CCl)/C(=C\Br)N1 | 286 ± 3 | 9 ± 3 |
| F[C@@]1(CBr)N=CC[C@H]1CCl | 286 ± 3 | 11 ± 3 |
| F[C@H]1C[C@@H](Cl)CC(CBr)=N1 | 327 ± 3 | -5 ± 3 |